Isomers by computed energy, kcal/mol (electronic energies, gas phase; best shapes found; from a machine-learned potential, ±0.6 kcal/mol)

NCC1(N)CCCO1 < CCCOC(=N)CN < N=C(CN)CCCO < N/C=C(\N)CCCO < NC/C(N)=C\CCO
0.0, 4.2, 10.1, 11.7, 14.8